Computed reactant, transition state and product (gas phase, no zero-point energy; ±0.7 kcal/mol)

C=CBC=C=NOCN → C=CBC=C=NO.C=N

Reactant (Å):
C 3.765 0.279 0.786
C 2.464 -0.003 0.608
B 1.942 -1.439 0.795
C 0.456 -1.807 0.625
C -0.419 -0.878 0.284
N -1.208 0.046 0.109
O -1.478 0.378 -1.233
C -2.494 1.402 -1.223
N -3.777 0.988 -0.777
H 4.168 1.277 0.669
H 4.463 -0.501 1.060
H 1.801 0.813 0.332
H 2.716 -2.298 1.091
H 0.075 -2.812 0.760
H -2.140 2.221 -0.601
H -2.533 1.706 -2.265
H -3.756 0.728 0.197
H -4.123 0.210 -1.319

Transition state (Å), 51 kcal/mol above it:
C 3.698 -0.225 0.705
C 2.396 -0.424 0.442
B 1.741 -1.826 0.561
C 0.305 -2.085 0.159
C -0.440 -1.093 -0.362
N -1.114 -0.129 -0.649
O -1.376 0.565 -1.751
C -2.846 2.382 -0.700
N -3.193 1.365 -0.004
H 4.174 0.742 0.601
H 4.326 -1.046 1.027
H 1.816 0.434 0.109
H 2.415 -2.729 0.967
H -0.152 -3.067 0.195
H -2.776 3.347 -0.216
H -2.616 2.222 -1.740
H -3.379 1.426 0.985
H -3.056 0.450 -0.431

Product (Å), at 12 kcal/mol:
C 3.687 -0.873 0.679
C 2.353 -0.973 0.564
B 1.649 -2.342 0.662
C 0.134 -2.498 0.477
C -0.607 -1.441 0.183
N -1.258 -0.411 0.068
O -1.508 0.064 -1.221
C -2.839 3.546 -1.033
N -2.872 2.384 -0.523
H 4.211 0.072 0.603
H 4.292 -1.755 0.850
H 1.790 -0.060 0.390
H 2.309 -3.310 0.889
H -0.378 -3.450 0.550
H -3.330 4.411 -0.591
H -2.293 3.696 -1.958
H -3.406 2.364 0.342
H -2.012 0.885 -1.033

Changing bonds at start, saddle and product (Å; atoms numbered as listed): O7–C8 1.44, 2.56, 3.73; N9–H18 1.01, 1.02, 1.80; O7–H18 2.65, 2.14, 0.98